Computed reactant, transition state and product (electronic energies, gas phase; machine-learned potential, ±1.8 kJ/mol)

[NH2+]=C1CC(F)=C1[S-] → C=C(F)C([S-])=C=[NH2+] (ring opening)

Reactant (Å):
N 1.2 1.0 -0.8
C 0.3 0.3 -0.2
C 0.0 -1.2 -0.1
C -1.0 -0.7 0.8
F -2.0 -1.3 1.5
C -0.7 0.7 0.7
S -1.1 2.2 1.2
H 1.1 2.0 -0.6
H 1.9 0.7 -1.4
H -0.3 -1.7 -1.1
H 0.8 -1.8 0.3

Transition state (Å), 140 kJ/mol above it:
N 0.9 1.2 -1.1
C 0.7 0.4 -0.0
C 0.0 -1.6 0.2
C -0.8 -0.6 0.8
F -2.1 -0.8 0.7
C -0.3 0.7 1.0
S -0.8 2.1 1.6
H 0.3 2.0 -1.2
H 1.6 1.0 -1.7
H -0.4 -2.3 -0.5
H 1.0 -1.8 0.6

Product (Å), at +60 kJ/mol:
N 1.2 1.6 -0.9
C 1.0 0.6 0.0
C -0.3 -1.9 0.2
C -0.9 -0.8 0.5
F -2.2 -0.8 0.9
C -0.3 0.5 0.6
S -0.9 1.8 1.4
H 0.4 2.2 -1.1
H 2.1 1.7 -1.3
H -0.8 -2.8 0.1
H 0.8 -1.9 -0.0

Bond lengths, start to saddle to product (Å; atoms in order): C2-C3 1.51, 2.10, 2.88


C=C1C(=O)CCOC1=O → O=C1CCOC2=C1CO2 (ring closure (ring of 4))

Reactant (Å):
C -0.9 -0.0 -2.2
C -0.5 -0.0 -0.9
C 0.5 -1.0 -0.4
O 0.9 -1.9 -1.1
C 0.9 -0.8 1.0
C 0.8 0.6 1.4
O -0.5 1.2 1.2
C -1.1 1.0 0.1
O -2.1 1.6 -0.2
H -1.7 0.7 -2.5
H -0.5 -0.7 -2.8
H 1.9 -1.3 1.2
H 0.2 -1.4 1.7
H 1.1 0.8 2.4
H 1.5 1.2 0.8

Transition state (Å), 220 kJ/mol above it:
C -1.2 0.2 -2.0
C -0.2 0.0 -0.9
C 0.6 -1.0 -0.5
O 1.0 -2.0 -1.1
C 1.0 -0.8 1.0
C 0.8 0.7 1.4
O -0.6 1.1 1.2
C -0.9 0.8 -0.0
O -2.1 1.1 -0.5
H -1.3 1.1 -2.5
H -1.7 -0.7 -2.5
H 2.1 -1.0 1.1
H 0.4 -1.5 1.6
H 0.9 0.8 2.5
H 1.4 1.3 0.9

Product (Å), at +144 kJ/mol:
C -1.4 0.3 -1.9
C -0.3 -0.1 -0.9
C 0.8 -1.0 -0.5
O 1.3 -1.9 -1.2
C 1.1 -0.8 1.0
C 0.7 0.6 1.5
O -0.6 1.1 1.2
C -0.9 0.7 -0.0
O -1.9 1.2 -0.8
H -1.2 0.9 -2.7
H -2.1 -0.5 -2.1
H 2.1 -1.0 1.1
H 0.5 -1.5 1.5
H 0.8 0.7 2.6
H 1.4 1.4 1.0

Changing bonds at start, saddle and product (Å; atoms numbered as listed): C1-O9 2.82, 1.98, 1.51